Computed barriers and reaction energies (gas phase, no zero-point energy; products apart; closed-shell steps only)

reactant: N#CC[C:1](CCl)([OH:2])[OH:3]
product: N#CC[C:1](CCl)=[O:2].[OH2:3]
bonds: broken C1-O3, O2-H4; formed O3-H4
reaction energy: 12.9 ± 0.6 kcal/mol
barrier: 46.9 ± 0.6 kcal/mol

reactant: O[C:1](CCl)([OH:2])[CH2:3]C#[N:4]
product: C(=[CH2:3])=[NH:4].O[C:1](CCl)=[O:2]
bonds: broken C1-C3, O2-H5; formed N4-H5
reaction energy: 29.1 ± 0.6 kcal/mol
barrier: 48.3 ± 0.6 kcal/mol

reactant: N#C[CH2:3][C:1](O)(CCl)[OH:2]
product: N#C/[CH:3]=[C:1](/O)CCl.[OH2:2]
bonds: broken C1-O2, C3-H4; formed O2-H4
reaction energy: 16.3 ± 0.6 kcal/mol
barrier: 66.8 ± 0.6 kcal/mol

reactant: N#C[CH2:3][C:1](O)(CCl)[OH:2]
product: N#C[CH3:3].O[C:1](CCl)=[O:2]
bonds: broken C1-C3, O2-H4; formed C3-H4
reaction energy: 1.2 ± 0.6 kcal/mol
barrier: 76.9 ± 0.6 kcal/mol

reactant: N#CC[C:1](O)([OH:2])[CH2:3]Cl
product: Cl[CH3:3].N#CC[C:1](O)=[O:2]
bonds: broken C1-C3, O2-H4; formed C3-H4
reaction energy: 3.4 ± 0.6 kcal/mol
barrier: 86.1 ± 0.6 kcal/mol

reactant: Nc1ccc(C[C:1](c2ccccc2)([OH:2])[OH:3])cc1
product: Nc1ccc(C[C:1](c2ccccc2)=[O:3])cc1.[OH2:2]
bonds: broken C1-O2, O3-H4; formed O2-H4
reaction energy: 8.8 ± 1.2 kcal/mol
barrier: 46.4 ± 1.2 kcal/mol

reactant: N#C[CH2:3][n:1]1ccc[cH:2]1
product: N#C[CH2:3][CH:2]1C=CC=[N:1]1
bonds: broken N1-C3; formed C2-C3
reaction energy: 4.1 ± 0.6 kcal/mol
barrier: 57.5 ± 0.6 kcal/mol

reactant: N#CC[n:1]1cc[cH:2][cH:3]1
product: N#CC/[N:1]=C/C=[C:2]=[CH2:3]
bonds: broken N1-C3, C2-H4; formed C3-H4
reaction energy: 40.3 ± 0.6 kcal/mol
barrier: 107.3 ± 0.6 kcal/mol

reactant: c1cn(C[C:2]#[N:3])[cH:1]c1
product: C1=CN2C[C:2](=[NH:3])[C:1]2=C1
bonds: broken C1-H4; formed C1-C2, N3-H4
reaction energy: 25.3 ± 0.6 kcal/mol
barrier: 108.3 ± 0.6 kcal/mol